C/N=C/CF with 6 partners: lowest computed barriers found (gas phase, no zero-point energy; reactants and products apart; ±3 kJ/mol)

| partner | products | barrier (kJ/mol) | reaction energy (kJ/mol) |
|---|---|---|---|
| phosphaethene | CPN(C)/C=C\F | 82 | -117 |
| dimethylamine | CNC(CF)N(C)C | 147 | -66 |
| 1,3-butadiene | CN1CC=CCC1CF | 97 | -136 |
| methylenetrimethylphosphorane | C=CN=C.CP(C)(C)(C)F | 101 | -107 |
| isoprene | C=C[C@H](C)C[C@@H](CF)N=C | 135 | -69 |
| cyclopentadiene | CNC(CF)C1C=CC=C1 | 93 | -72 |